Computed reactions, easiest found (gas phase, electronic energies; reactants and products apart; closed-shell steps only; from a machine-learned potential)

reaction, barrier, reaction energy (eV)
C[C@H]1C[C@@]1(CF)CS -> C=C(CF)C(C)CS | 3.01 ± 0.03 | -0.19 ± 0.02
C[C@H]1C[C@@]1(CF)CS -> C=C(CF)CC(C)S | 3.11 ± 0.09 | -0.22 ± 0.02
C[C@H]1C[C@@]1(CF)CS -> C[C@@H]1C[C@@](S)(CF)C1 | 3.13 ± 0.09 | -0.16 ± 0.02
C[C@H]1C[C@@]1(CF)CS -> C=C(CS)C(C)CF | 3.29 ± 0.03 | -0.18 ± 0.02
C[C@H]1C[C@@]1(CF)CS -> CCC/C(=C/S)CF | 3.37 ± 0.09 | -0.22 ± 0.02
CO[C@](CO)(CF)[C@H](C)C=O -> CO[C@@]1(CF)CO[C@@H](O)[C@H]1C | 1.65 ± 0.03 | -0.33 ± 0.03
CO[C@](CO)(CF)[C@H](C)C=O -> CC(C=O)/C(=C\F)CO.CO | 3.14 ± 0.03 | 0.72 ± 0.03
CO[C@](CO)(CF)[C@H](C)C=O -> COC(CO)(CF)/C(C)=C/O | 3.31 ± 0.03 | 0.30 ± 0.03
CO[C@](CO)(CF)[C@H](C)C=O -> CCC(CF)(COC=O)OC | 3.63 ± 0.03 | -0.44 ± 0.03
CO[C@](CO)(CF)[C@H](C)C=O -> C=O.C[C@H](C=O)[C@@H](CO)CF | 3.76 ± 0.09 | 0.51 ± 0.03
CO[C@](CO)(CF)[C@H](C)C=O -> C=O.CO[C@H](CF)[C@H](C)C=O | 4.28 ± 0.03 | 0.87 ± 0.03
CN(C=N)CNS -> CN1CNSC1N | 1.65 ± 0.02 | -0.11 ± 0.02
CN(C=N)CNS -> C=NS.CNC=N | 2.80 ± 0.02 | 0.80 ± 0.02
CC1=C(CN)C1(N)O -> C/C(=C\CN)C(N)=O | 1.06 ± 0.02 | -2.23 ± 0.02
CC1=C(CN)C1(N)O -> C/C=C(\CN)C(N)=O | 1.18 ± 0.02 | -2.26 ± 0.02
CC1=C(CN)C1(N)O -> CC1=C(CN)C1=O.N | 1.82 ± 0.03 | 0.08 ± 0.02
CC1=C(CN)C1(N)O -> CC1=C(CN)C1=N.O | 1.87 ± 0.02 | 0.49 ± 0.03
C=C(CC)NC.FC1(Br)C=CC1 -> CC[C@](C)(NC)[C@H]1C=C[C@]1(F)Br | 1.75 ± 0.04 | -0.77 ± 0.04
C=C(CC)NC.FC1(Br)C=CC1 -> C=C(CC)N(C)[C@@H]1C[C@](F)(Br)C1 | 1.78 ± 0.04 | -1.02 ± 0.04
C=C(CC)NC.FC1(Br)C=CC1 -> C=C(CC)N(C)[C@H]1CC[C@]1(F)Br | 2.26 ± 0.04 | -0.89 ± 0.04
CC/C(C)=C(\Br)C(C)=O -> C=C(CC)/C(Br)=C(/C)O | 1.38 ± 0.03 | 0.47 ± 0.03
CC/C(C)=C(\Br)C(C)=O -> C/C(O)=C(\Br)C1(C)CC1 | 2.45 ± 0.03 | 0.67 ± 0.03
CC/C(C)=C(\Br)C(C)=O -> CC[C@H](C)[C@]1(Br)CC1=O | 3.24 ± 0.09 | 1.18 ± 0.03
CC/C(C)=C(\Br)C(C)=O -> C=C(CC)[C@]1(Br)O[C@H]1C | 3.49 ± 0.09 | 1.06 ± 0.03
CC/C(C)=C(\Br)C(C)=O -> C.C=C(CC)C(Br)=C=O | 3.65 ± 0.03 | 1.27 ± 0.03
NOC(Br)SCO -> [NH2+]=S(Br)(=C[O-])CO | 1.98 ± 0.09 | -0.68 ± 0.02
NOC(Br)SCO -> C=O.NOC(S)Br | 2.23 ± 0.02 | 0.92 ± 0.02
NOC(Br)SCO -> NOC(CO)SBr | 2.25 ± 0.02 | -0.06 ± 0.02
NOC(Br)SCO -> [NH3+]O[C-](Br)SCO | 2.42 ± 0.02 | 2.38 ± 0.02
C=CCC[OH+][BH-](C)C -> C=CCCOB(C)C.[H][H] | 1.20 ± 0.02 | -0.74 ± 0.02
C=CCC[OH+][BH-](C)C -> C=CC.C=[O+][BH-](C)C | 1.67 ± 0.02 | 1.01 ± 0.03
C=CCC[OH+][BH-](C)C -> C=CC=C.C[BH-](C)[OH2+] | 2.88 ± 0.02 | 0.64 ± 0.02
C=CCC[OH+][BH-](C)C -> C=CCC.CB(C)O | 2.89 ± 0.03 | -1.79 ± 0.02
C=CCC[OH+][BH-](C)C -> C[BH-](C)[O+]1CCCC1 | 2.97 ± 0.02 | -0.41 ± 0.02